Calculated reaction energies (electronic energies, gas phase; products apart; from a machine-learned potential, ±0.6 kcal/mol)

# CC(=C=O)CC(Cl)CS
1. C[C@H]1C[C@H](Cl)CSC1=O; energy change -28 kcal/mol
2. C[C@H]1C[C@H](Cl)CS1.[C-]#[O+]; energy change -19 kcal/mol  (loss of carbon monoxide)
3. C[C@H]1C[C@@H](Cl)CS1.[C-]#[O+]; energy change -19 kcal/mol  (loss of carbon monoxide)
4. CC(=C=O)C/C=C\S.Cl; energy change 18 kcal/mol  (loss of hydrogen chloride)
5. C=C(Cl)CS.CC#CO; energy change 54 kcal/mol

# NC12CCN1C2=C=S
1. NC1=[N+](C#C[S-])CC1; energy change -12 kcal/mol  (ring opening)
2. N=C1CCNC1=C=S; energy change -43 kcal/mol